[1,2] hydrogen shift, calculated (electronic energies, gas phase; from a machine-learned potential, ±0.5 kcal/mol)

reaction energy, barrier in kcal/mol
- C/C(=N\[OH2+])N(C)C → CC(NO)=[N+](C)C: -35, 22
- CC(=O)C/C(C)=N/[OH2+] → CC(=O)C/C(C)=[NH+]/O: -33, 15
- C=CCC/C=N\[OH2+] → C=CCC/C=[NH+]\O: -20, 40
- CC/C=N/[OH2+] → CC/C=[NH+]/O: -24, 35
- COC(=O)/C(C)=N/[OH2+] → COC(=O)/C(C)=[NH+]/O: -28, 34
- O=CC/C=N/[OH2+] → O=CC/C=[NH+]/O: -30, 17